Computed barriers and reaction energies (gas phase, no zero-point energy; products apart; machine-learned potential, ±0.5 kcal/mol)

reactant: ClC[CH:1]([CH2:2]C=[O:3])[NH2:4]
product: C(=[CH2:2])[OH:3].ClC[CH:1]=[NH:4]
bonds: broken C1–C2, N4–H5; formed O3–H5
barrier: 45.1 kcal/mol
reaction energy: 30.5 kcal/mol

reactant: ClCC(C[CH:1]=[O:2])[NH2:3]
product: ClC[C@H]1C[C@H:1]([OH:2])[NH:3]1
bonds: broken N3–H4; formed C1–N3, O2–H4
barrier: 53.3 kcal/mol
reaction energy: 12.4 kcal/mol

reactant: N[CH:2]([CH2:1]Cl)[CH2:3]C=[O:4]
product: C(=[CH2:3])[OH:4].N/[CH:2]=[CH:1]\Cl
bonds: broken C1–H5, C2–C3; formed O4–H5
barrier: 56.0 kcal/mol
reaction energy: 29.1 kcal/mol

reactant: O=CCC([CH2:1]Cl)[NH2:2]
product: O=CCC([CH-:1]Cl)[NH3+:2]
bonds: broken C1–H3; formed N2–H3
barrier: 74.0 kcal/mol
reaction energy: 58.9 kcal/mol

reactant: O=CC[CH:2]([CH2:1]Cl)[NH2:3]
product: Cl[CH3:1].O=CC[CH:2]=[NH:3]
bonds: broken C1–C2, N3–H4; formed C1–H4
barrier: 104.8 kcal/mol
reaction energy: 22.5 kcal/mol